[1,6] hydrogen shift, calculated (electronic energies, gas phase; closed-shell steps only; machine-learned potential, ±3 kJ/mol)

barrier in kJ/mol
- C=C1OC(NS)CC1=N → C=C1OC(N[S-])CC1=[NH2+]: 173
- COP(=O)([O-])OCC(N)=O → COP(=O)(O)OCC(=N)[O-]: 119
- COP(=O)([O-])OCC(C)=O → C=C([O-])COP(=O)(O)OC: 118
- C#CCOP(=O)([O-])OC → [C-]#CCOP(=O)(O)OC: 147
- C/C=N/O/C=N/C → C=C[N-]O/C=[NH+]/C: 230
- C=CC(Cl)=[N+]=C=C[O-] → C=C=C(Cl)N=C=CO: 245